Calculated reactions, lowest barriers found (gas phase, electronic energies; reactants and products apart; closed-shell steps only; machine-learned potential)

reaction, barrier, reaction energy (kcal/mol)
OC(CCl)N=S >> O/C=[N+](\[S-])CCl  37 ± 2  -18 ± 2
OC(CCl)N=S >> [O-]C(CCl)[NH+]=S  44 ± 2  30 ± 2
OC(CCl)N=S >> O/C(CCl)=N/S  52 ± 2  -23 ± 2
OC(CCl)N=S >> OS/N=C/CCl  53 ± 2  -11 ± 2
OC(CCl)N=S >> C=CO.S=NCl  59 ± 2  40 ± 2
OC(CCl)N=S >> C=C(O)N=S.Cl  60 ± 2  7 ± 2
CC/C=C(/C)N=O >> C/C=C/C(C)=N\O  25 ± 1  -17 ± 1
CC/C=C(/C)N=O >> CCC1ON=C1C  38 ± 1  -4 ± 1
CC/C=C(/C)N=O >> CC1=NOC(C)C1  55 ± 1  -27 ± 1
CC/C=C(/C)N=O >> CC1=[N+]([O-])C(C)C1  61 ± 2  -5 ± 1
CC/C=C(/C)N=O >> CC1=NOCCC1  74 ± 1  -21 ± 1
CCPC(=O)Br.CS/C(Cl)=C/O >> CCP[C@](O)(Br)[C@](Cl)(C=O)SC  30 ± 1  -3 ± 1
CC1(C)CSP1.Cc1nsc(C(=O)Cl)n1 >> CC1(C)CSP1Cl.Cc1nsc(C=O)n1  31 ± 1  -17 ± 1
CC1(C)CSP1.Cc1nsc(C(=O)Cl)n1 >> Cc1nsc(C(Cl)OP2SCC2(C)C)n1  64 ± 1  -23 ± 1
C=NO[C@H]1CCC[C@@H]1N >> CN=O.NC1=CCCC1  55 ± 1  25 ± 1
C=NO[C@H]1CCC[C@@H]1N >> C#N.N[C@H]1CCC[C@@H]1O  60 ± 1  -25 ± 1
C=NO[C@H]1CCC[C@@H]1N >> C=NO.NC1=CCCC1  68 ± 1  12 ± 1
C=NO[C@H]1CCC[C@@H]1N >> C=NOC1C=CCC1.N  74 ± 1  14 ± 1
C=NO[C@H]1CCC[C@@H]1N >> N[C@H]1CC[C@@H]2CNO[C@@H]21  100 ± 1  -7 ± 1
C/C=C/CPC.CCC#CPO >> CCC(=C=PO)C(CC)CPC  27 ± 1  -29 ± 1
C/C=C/CPC.CCC#CPO >> CCC(=C=PO)C(C)CCPC  28 ± 1  -29 ± 1
CC1N=CC=C1Cl >> CC1=NC=CC1Cl  31 ± 1  2 ± 1
CC1N=CC=C1Cl >> Cc1[nH]ccc1Cl  35 ± 1  -14 ± 1
CC1N=CC=C1Cl >> CC1(Cl)C=CN=C1  46 ± 1  6 ± 1
CC1N=CC=C1Cl >> Cn1ccc(Cl)c1  55 ± 1  -6 ± 1
C#CSCC(C)O >> C=C(C)O.C=C=S  43 ± 1  5 ± 1
C#CSCC(C)O >> C=C1OC(C)CS1  58 ± 1  -29 ± 1
C#CSCC(C)O >> CC1CS[C]CO1  62 ± 1  16 ± 1
C#CSCC(C)O >> C#CS/C=C/C.O  70 ± 1  16 ± 1
C#CSCC(C)O >> C#CSCC=C.O  73 ± 1  17 ± 1
C#CSCC(C)O >> C.C#CSCC=O  94 ± 1  15 ± 1